Easiest reactions found, calculated (electronic energies, gas phase; relative to the pair in contact; products in contact; closed-shell steps only)

product, barrier, reaction energy (kJ/mol)

Oc1ccc[nH]1.[Cl-]
Cl.Oc1ccc[n-]1	165 ± 2	162 ± 2  (hydrogen transfer between molecules)
[NH-]/C(O)=C\C=C/Cl	452 ± 9	229 ± 2

* * *

C=[NH2+].CC(C)(C)c1ccc[nH]1
CC(C)(C)C1(CN)C=CC=[NH+]1	12 ± 3	-38 ± 3  (addition)

* * *

C=[N+]([O-])[O-].CC(=C=O)P(C)C
C=[N+]([O-])OP(C)C.CC#C[O-]	216 ± 3	76 ± 3  (substitution at phosphorus)

* * *

COc1ccc[nH]1.O=N[O-]
CON=O.[O-]c1ccc[nH]1	251 ± 3	30 ± 3  (substitution at carbon)